Computed activation energies (gas phase, no zero-point energy; closed-shell steps only)

reaction, barrier (kJ/mol)
C[C@H]1C[C@@]1(C)SC#N -> C=C1CC1C.N=C=S | 241 ± 2
C[C@H]1C[C@@]1(C)SC#N -> CC1=CC1C.N=C=S | 255 ± 2
C=C(NN)N(COC=S)OC -> C/C(=N/COC=S)NN.C=O | 142 ± 3
C=C(NN)N(COC=S)OC -> C/C(=N\COC=S)NN.C=O | 159 ± 3
C=C(NN)N(COC=S)OC -> CON1COCSC/C1=N\N | 220 ± 3
C=C(NN)N(COC=S)OC -> CO/N=C(/CCOC=S)NN | 312 ± 3
CC(=O)C(O)C(F)(F)F -> C[C@]1(O)O[C@@H]1C(F)(F)F | 222 ± 3
CC(=O)C(O)C(F)(F)F -> C/C(O)=C(\O)C(F)(F)F | 293 ± 3
CC(=O)C(O)C(F)(F)F -> CC(=O)C1OC1(F)F.F | 309 ± 3
CC(=O)C(O)C(F)(F)F -> C.O=CC(F)(F)F.[C-]#[O+] | 309 ± 3
CC(=O)C(O)C(F)(F)F -> CC(=O)C(F)(F)C=O.F | 309 ± 3
CC(=O)C(O)C(F)(F)F -> C=C(O)C(O)C(F)(F)F | 310 ± 3
CC(=O)C(O)C(F)(F)F -> CC(=O)C(O)=C(F)F.F | 329 ± 3
CC(=O)C(O)C(F)(F)F -> CC=O.O=CC(F)(F)F | 452 ± 3
O=C(CCCl)C(O)Cl -> O=CC(O)(Cl)CCCl | 104 ± 2
O=C(CCCl)C(O)Cl -> Cl.O=CC(=O)CCCl | 173 ± 2
O=C(CCCl)C(O)Cl -> C=CC(=O)C(O)Cl.Cl | 254 ± 2
O=C(CCCl)C(O)Cl -> O/C(=C\CCl)C(O)Cl | 306 ± 2
O=C(CCCl)C(O)Cl -> O/C(Cl)=C(/O)CCCl | 315 ± 2
O=C(CCCl)C(O)Cl -> O=CCCCl.O=CCl | 411 ± 2
CC(=O)C(O)B(O)O -> C[C@]1(O)O[C@H]1B(O)O | 277 ± 2
CC(=O)C(O)B(O)O -> C/C(O)=C(\O)B(O)O | 279 ± 2
CC(=O)C(O)B(O)O -> C=C(O)C(O)B(O)O | 300 ± 2
CC(=O)C(O)B(O)O -> CC(=O)C1OB1O.O | 310 ± 2
CC(=O)C(O)B(O)O -> CC(=O)CO.O=BO | 314 ± 2
CC(=O)C(O)B(O)O -> C.O=CB(O)O.[C-]#[O+] | 343 ± 2
CC(=O)C(O)B(O)O -> CC(=O)C=O.OBO | 430 ± 2
CC(=O)C(O)B(O)O -> CC=O.O=CB(O)O | 457 ± 2
CS[C@H]1OC=C(O)[C@H](F)O1 -> CSC=O.O=C/C(O)=C\F | 172 ± 3
CS[C@H]1OC=C(O)[C@H](F)O1 -> CS[C]O/C=C(/O)C=O.F | 252 ± 3
CS[C@H]1OC=C(O)[C@H](F)O1 -> C[C@](O)(C=O)[C@H](F)OC=S | 319 ± 3
B/C(N)=N\O -> O/N=C1\[BH2-][NH2+]1 | 24 ± 1
B/C(N)=N\O -> [BH3-]C(N)=[N+]=O | 199 ± 2
B/C(N)=N\O -> BC(=N)NO | 204 ± 2
C=CCOC(C)OCN -> C=CC.CC(=O)OCN | 208 ± 3
C=CCOC(C)OCN -> C=CCOC(C)O.C=N | 261 ± 3
C=CCOC(C)OCN -> C=CCO.C=COCN | 274 ± 3
C=CCOC(C)OCN -> C=CCOC(C)=O.CN | 274 ± 3
C=CCOC(C)OCN -> C=CCOCC.NC=O | 368 ± 3